Computed reactions, easiest found (gas phase, electronic energies; ±0.03 eV)

Start: C/C(=C\N)C1(C)CC=NC1=O

| product | reaction energy (eV) | barrier (eV) | kind |
|---|---|---|---|
| CC1=C(C)[C@H](N)[C@H](N=C=O)C1 | -0.49 | 1.86 | [3,3] sigmatropic shift |
| C=C1[C@H](N)OC2=NCC[C@@]12C | 0.30 | 2.37 |  |
| C[C@]1(C=N)[C@@]2(C)CC=N[C@@]12O | 1.01 | 3.06 |  |
| C/C(=C\N)C(C)/C=C\N=C=O | 0.28 | 4.03 |  |